Computed activation energies (gas phase, electronic energies; relative to separate molecules; closed-shell steps only)

# CC(C)CNN.N=C1CC1=C=O
  C[C@@H](CNN)CC(=O)[C@@H]1CC1=N   Ea = 280 ± 4 kJ/mol  (addition)

---

# SCC1CCCN1
  [H][H].[S-]CC1=[NH+]CCC1   Ea = 239 ± 2 kJ/mol  (loss of hydrogen)
  C=C1CCCN1.S   Ea = 316 ± 2 kJ/mol  (loss of hydrogen sulfide)
  NCCC/C=C/S   Ea = 322 ± 2 kJ/mol
  SCC1C[CH-]C[NH2+]1   Ea = 337 ± 2 kJ/mol  (hydrogen shift)
  C1=NCCC1.CS   Ea = 343 ± 2 kJ/mol  (loss of methanethiol)
  SC1CCCNC1   Ea = 371 ± 3 kJ/mol
  CCC/N=C\CS   Ea = 448 ± 2 kJ/mol
  C1CCNC1.C=S   Ea = 482 ± 2 kJ/mol

---

# C/C=C(/C)C(C)(O)SC
  C/C=C(/C)C(C)=O.CS   Ea = 178 ± 3 kJ/mol  (loss of methanethiol)
  C=S.CC/C(C)=C(/C)O   Ea = 179 ± 3 kJ/mol
  C=S.CC/C(C)=C(\C)O   Ea = 179 ± 3 kJ/mol
  CSC(C)/C(C)=C(/C)O   Ea = 237 ± 9 kJ/mol  ([1,3] shift of a group)
  C=C(SC)/C(C)=C\C.O   Ea = 268 ± 3 kJ/mol  (loss of water)
  C=[S+][C-](C)/C(C)=C\C.O   Ea = 285 ± 3 kJ/mol  (loss of water)
  C/C=C/C.CSC(C)=O   Ea = 334 ± 3 kJ/mol

---

# SSC1C(Cl)=C1Cl
  S=S=C/C(Cl)=C/Cl   Ea = 113 ± 2 kJ/mol
  S=S1C2C(Cl)C21Cl   Ea = 131 ± 2 kJ/mol
  SSC1(Cl)C=C1Cl   Ea = 191 ± 2 kJ/mol  ([1,3] shift of a group)

---

# C/C(=C/F)CS.CPF
  C/C(=C/F)CSP(C)F.[H][H]   Ea = 233 ± 3 kJ/mol

---

# CC/C=N/C(=C/Cl)CN
  CCC1NC/C(=C\Cl)N1   Ea = 206 ± 3 kJ/mol
  C=N.CCCN=C=CCl   Ea = 274 ± 3 kJ/mol
  NC/C(CCl)=N/C1CC1   Ea = 275 ± 3 kJ/mol
  C/C=C\N/C(=C/Cl)CN   Ea = 306 ± 3 kJ/mol  ([1,3] hydrogen shift)